Easiest reactions found, calculated (gas phase, no zero-point energy; products apart; machine-learned potential, ±3 kJ/mol)

CCNC(F)=C=CCF
* CCN=C=C=CCF.F, ΔE = 62 kJ/mol, activation energy 193 kJ/mol
* C=C.N=C(F)/C=C\CF, ΔE = -27 kJ/mol, activation energy 199 kJ/mol
* CCNC#C/C=C\F.F, ΔE = 49 kJ/mol, activation energy 246 kJ/mol